Calculated start, saddle point and product (gas phase, electronic energies; from a machine-learned potential, ±0.6 kcal/mol)

C/C(S)=N\C(=S)C(C)C → CC(C)C1=NC(C)(S)S1 (ring closure (ring of 4))

20
reactant, positions in Å
C 1.49 2.03 -0.81
C 1.70 0.55 -0.64
S 3.39 0.11 -0.42
N 0.81 -0.35 -0.65
C -0.53 -0.15 -0.91
S -1.08 0.36 -2.36
C -1.44 -0.56 0.23
C -1.28 -2.05 0.53
C -1.15 0.29 1.46
H 0.45 2.29 -0.64
H 2.14 2.58 -0.13
H 1.75 2.31 -1.83
H 3.16 -1.21 -0.39
H -2.45 -0.36 -0.11
H -0.27 -2.27 0.87
H -1.49 -2.65 -0.35
H -1.98 -2.33 1.31
H -1.31 1.35 1.27
H -0.12 0.15 1.79
H -1.80 -0.01 2.28

20
transition state, 18.0 kcal/mol above the reactant
C 1.63 2.23 -1.02
C 1.67 0.73 -0.89
S 3.13 0.00 -1.45
N 0.91 0.08 0.01
C -0.29 -0.08 -0.48
S -0.48 0.24 -2.14
C -1.40 -0.62 0.38
C -1.21 -2.12 0.58
C -1.46 0.11 1.72
H 0.63 2.59 -0.83
H 2.32 2.64 -0.28
H 1.95 2.55 -2.01
H 2.82 -1.22 -1.01
H -2.33 -0.45 -0.17
H -0.28 -2.31 1.11
H -1.18 -2.64 -0.38
H -2.03 -2.53 1.17
H -1.61 1.18 1.58
H -0.52 -0.03 2.26
H -2.27 -0.28 2.33

20
product, 3.6 kcal/mol relative to the reactant
C 1.42 2.41 -1.39
C 1.43 0.94 -1.03
S 3.10 0.31 -1.20
N 0.81 0.67 0.28
C -0.19 -0.00 -0.17
S 0.10 -0.05 -1.91
C -1.31 -0.61 0.59
C -1.43 -2.10 0.26
C -1.14 -0.38 2.09
H 0.40 2.79 -1.31
H 2.06 2.95 -0.69
H 1.78 2.57 -2.40
H 2.81 -0.93 -0.79
H -2.22 -0.11 0.25
H -0.53 -2.63 0.56
H -1.57 -2.25 -0.81
H -2.28 -2.53 0.78
H -1.04 0.68 2.31
H -0.24 -0.88 2.45
H -2.00 -0.78 2.62

Changing bonds at start, saddle and product (Å; atoms numbered as listed): C2–S6 3.28, 2.53, 1.88


CCS[C@H]1C[C@H](C)C[C@@H]1F → CCSC1=CCC(C)C1.F (loss of hydrogen fluoride)

25
reactant, positions in Å
C 2.74 -1.88 0.17
C 2.30 -1.10 1.39
S 1.93 0.64 1.07
C 0.51 0.47 -0.04
C -0.66 -0.33 0.55
C -1.92 0.37 0.02
C -2.27 -0.08 -1.40
C -1.51 1.84 0.09
C -0.05 1.87 -0.35
F 0.02 2.09 -1.73
H 3.62 -1.43 -0.28
H 2.98 -2.91 0.44
H 1.96 -1.91 -0.58
H 3.09 -1.07 2.14
H 1.43 -1.56 1.86
H 0.85 0.04 -0.98
H -0.62 -1.39 0.28
H -0.63 -0.26 1.64
H -2.77 0.17 0.67
H -2.55 -1.13 -1.41
H -3.11 0.49 -1.79
H -1.43 0.06 -2.08
H -2.11 2.51 -0.52
H -1.56 2.19 1.12
H 0.52 2.67 0.11

25
transition state, 56.1 kcal/mol above the reactant
C 2.67 -1.48 -0.42
C 2.43 -1.24 1.05
S 1.95 0.46 1.47
C 0.41 0.57 0.61
C -0.82 -0.22 1.04
C -1.97 0.40 0.21
C -2.21 -0.34 -1.10
C -1.50 1.85 -0.02
C -0.02 1.79 0.04
F 0.46 1.20 -1.79
H 3.43 -0.80 -0.81
H 3.01 -2.51 -0.58
H 1.77 -1.33 -1.00
H 3.35 -1.40 1.63
H 1.68 -1.92 1.45
H 0.59 0.47 -0.64
H -0.72 -1.29 0.84
H -0.98 -0.09 2.11
H -2.89 0.40 0.79
H -2.50 -1.37 -0.91
H -3.02 0.14 -1.66
H -1.32 -0.32 -1.73
H -1.87 2.30 -0.94
H -1.79 2.49 0.82
H 0.62 2.64 -0.10

25
product, 3.3 kcal/mol relative to the reactant
C 2.35 -1.64 -0.32
C 2.30 -1.23 1.14
S 2.04 0.54 1.40
C 0.42 0.76 0.81
C -0.71 -0.22 1.04
C -1.90 0.39 0.26
C -2.10 -0.31 -1.07
C -1.52 1.88 0.06
C -0.04 1.91 0.26
F 1.08 0.84 -2.34
H 3.13 -1.10 -0.85
H 2.54 -2.71 -0.41
H 1.40 -1.43 -0.82
H 3.26 -1.43 1.63
H 1.54 -1.78 1.69
H 0.86 1.02 -1.45
H -0.47 -1.22 0.68
H -0.90 -0.29 2.11
H -2.81 0.31 0.85
H -2.32 -1.37 -0.93
H -2.93 0.14 -1.63
H -1.20 -0.24 -1.69
H -1.82 2.24 -0.92
H -2.02 2.52 0.80
H 0.58 2.77 0.07

Bond lengths, start to saddle to product (Å; atoms in order): C4–H16 1.09, 1.27, 2.32; C9–F10 1.40, 1.98, 3.03; F10–H16 2.33, 1.37, 0.93


CB1CCN=C1F → C=C/N=C(/F)BC

14
reactant, positions in Å
C -0.58 -1.86 0.72
B -0.07 -0.51 0.15
C -0.84 0.75 -0.36
C 0.29 1.76 -0.69
N 1.59 1.14 -0.44
C 1.42 -0.04 0.00
F 2.49 -0.78 0.31
H 0.08 -2.69 0.46
H -0.53 -1.78 1.81
H -1.61 -2.10 0.46
H -1.54 1.14 0.37
H -1.44 0.50 -1.24
H 0.23 2.66 -0.09
H 0.28 2.07 -1.73

14
transition state, 49.5 kcal/mol above the reactant
C -0.64 -1.69 -0.37
B 0.10 -0.31 -0.09
C -0.82 1.00 0.49
C 0.23 1.50 -0.35
N 1.50 1.46 0.31
C 1.48 0.20 0.56
F 2.45 -0.38 1.25
H -0.01 -2.38 -0.92
H -0.91 -2.16 0.58
H -1.56 -1.55 -0.93
H -0.69 1.17 1.55
H -1.84 1.05 0.12
H 0.11 2.11 -1.23
H 0.35 0.23 -1.24

14
product, 26.9 kcal/mol relative to the reactant
C -0.24 -2.00 0.15
B 0.31 -0.71 -0.52
C -1.16 1.53 0.06
C 0.06 2.03 -0.17
N 1.23 1.50 0.37
C 1.30 0.24 0.25
F 2.34 -0.38 0.84
H 0.40 -2.82 -0.21
H -0.20 -2.02 1.23
H -1.25 -2.25 -0.19
H -1.31 0.73 0.78
H -2.03 1.98 -0.39
H 0.20 2.91 -0.79
H 0.12 -0.48 -1.67

Bond lengths, start to saddle to product (Å; atoms in order): B2–C3 1.56, 1.70, 2.74; C4–H14 1.09, 1.56, 2.92; B2–H14 3.22, 1.30, 1.19